Isomers by computed energy, kcal/mol (gas phase, no zero-point energy; best shapes found; machine-learned potential, ±0.6 kcal/mol)

CC(S)(CF)/C(C#N)=C/N < C[C@](S)(CF)[C@@H](C#N)C=N < CC(S)(CF)C(=C=N)C=N < CC1(CF)SN[C]/C1=C\N
0.0, 6.3, 29.1, 39.0

CC(=O)[C@H](O)[C@](C)(N)/N=C/O < C/C(=C/O)OC(O)/N=C(/C)N < C=C(N)NC(O)O/C(C)=C\O
0.0, 9.7, 25.3

CC1=C(F)COCC1=O < C=C(O)/C(C)=C(/F)C=O < CC1=C(O)COC=C1F < CC1=C(F)COC=C1O < CC1=C(F)[C@H]2O[C@H]2[C@@H]1O
0.0, 12.6, 15.3, 15.9, 23.4

C=C/C(=C\F)NC < C/C=C1/C(F)N1C < CC(F)C1=CN1C
0.0, 18.8, 49.7

CC(=O)NCCCCN < C[C@]1(O)NCCC[C@@H]1N < CC(=O)C(N)CCCN < C=CC[C@H](N)[C@](C)(N)O < CCCNC(C)(O)C=N < C=C(O)C(N)CCCN < CC1(O)[NH2+]CCC[C-]1N
0.0, 4.0, 12.9, 16.2, 18.7, 24.9, 70.7

CC(=N)CCC(=O)CF < CC1(N)CC/C(=C\F)O1 < CC(=N)CC/C(O)=C\F < CC/C(=C\F)OC(C)=N
0.0, 4.0, 9.3, 13.8